Calculated reactions, lowest barriers found (gas phase, electronic energies; reactants and products apart; machine-learned potential)

reaction, reaction energy, barrier (kJ/mol)
FC#CN1OO1.O=C(F)C#CO>>O=C(F)/C([C]O)=C(\F)[C]N1OO1  -10 ± 9  65 ± 4
FC#CN1OO1.O=C(F)C#CO>>O=C=C(C(=O)F)C(F)=C=[NH+]O[O-]  -318 ± 9  75 ± 4
FC#CN1OO1.O=C(F)C#CO>>O=C(F)/C([C]O)=C(/F)[C]N1OO1  -13 ± 9  77 ± 4
FC#CN1OO1.O=C(F)C#CO>>OC1=C=C(F)OC(F)=C1N1OO1  -245 ± 4  106 ± 4
C=C[C@@]1(C)C[C@@H]2CN[C@@]21C>>C=C1NCC1C/C(C)=C/C  -34 ± 3  193 ± 4
C=C[C@@]1(C)C[C@@H]2CN[C@@]21C>>C=C[C@@H](C)C[C@@H]1CN=C1C  -43 ± 3  343 ± 3
C=CC(S)C(=C)C>>C=CC1SC1(C)C  -33 ± 2  211 ± 2
C=CC(S)C(=C)C>>C=C/C=C(/C)CS  -21 ± 2  221 ± 9
C=CC(S)C(=C)C>>C=C(C)/C(S)=C/C  -26 ± 2  228 ± 2
C=CC(S)C(=C)C>>C[C@@]12CC[C@@H]1[C@@H]2S  41 ± 2  246 ± 2
C=CC(S)C(=C)C>>C#CC.C/C=C\S  140 ± 2  299 ± 2
C#CPC.C=C(C)CCF>>CP=C=CC(C)(C)CCF  -121 ± 3  116 ± 3
C#CPC.C=C(C)CCF>>CP=C=CCC(C)CCF  -112 ± 3  121 ± 3
C#CPC.C=C(C)CCF>>CP/C=C/C/C(C)=C/CF  -141 ± 3  126 ± 3
C#CPC.C=C(C)CCF>>CP/C=C/C/C(C)=C\CF  -140 ± 3  134 ± 3
C#CPC.C=C(C)CCF>>C=C(C/C(C)=C/CF)PC  -139 ± 3  138 ± 3
C#CPC.C=C(C)CCF>>CC(CCF)CC1=CP1C  -97 ± 3  189 ± 9
C#CPC.C=C(C)CCF>>C#CPC(C)(CC)CCF  -83 ± 3  324 ± 9